Ring opening, calculated reaction energy (gas phase, no zero-point energy; closed-shell steps only)

reaction energy in kcal/mol
C#CCC(=C)C(C)(C)N1NO1 | C#CCC(=C)C(C)(C)[N+](=N)[O-] | -48 ± 1
C[C@@]12C[C@]1(F)C=CN2 | CC1=[NH+][CH-]C=C(F)C1 | +9 ± 1
CCC(C)C1=NCCS1 | CCC(C)C#[N+]CC[S-] | +74 ± 2
C[C@@H]1N[C@@]12C=NC(Br)=C2Cl | C/C=[NH+]\[c-]1cnc(Br)c1Cl | -7 ± 1
CN1COC=C(Cl)C1Cl | C=[N+](C)C(Cl)/C(Cl)=C\[O-] | +41 ± 1
OC1C=CC1(F)F | O/C=C\C=C(F)F | -6 ± 1
[SiH3]OCC1CO1 | [CH2-]/[O+]=C/CO[SiH3] | +48 ± 1
C[C@@H](F)[C@@]1(C)C=CC1 | C=C/C=C(/C)C(C)F | -10 ± 1
CC1=C(C(=O)C#N)NC1 | C=C(C)C(=N)C(=O)C#N | -13 ± 1
COCC/N=C1/CC=N1 | C=CN=C=NCCOC | -7 ± 1
C=C(C)C1(Br)CN1 | C=[NH+][C-](Br)C(=C)C | +17 ± 1
BC1=C(Cl)CC1C | B/C(=C\C)C(=C)Cl | -4 ± 1